Easiest reactions found, calculated (gas phase, electronic energies; products apart; from a machine-learned potential)

Reactant: O=C[SiH](S)CCBr
Product: OC[Si](=S)CCBr
Reaction energy: -12 ± 2 kJ/mol
Barrier: 118 ± 2 kJ/mol

Reactant: O=C[SiH](S)CCBr
Product: O[C@@H]1S[Si@@H]1CCBr
Reaction energy: 38 ± 2 kJ/mol
Barrier: 122 ± 2 kJ/mol

Reactant: O=C[SiH](S)CCBr
Product: C=C.O=C[SiH](S)Br
Reaction energy: 1 ± 2 kJ/mol
Barrier: 148 ± 2 kJ/mol

Reactant: O=C[SiH](S)CCBr
Product: Br.C=C[SiH](S)C=O
Reaction energy: 97 ± 2 kJ/mol
Barrier: 239 ± 2 kJ/mol

Reactant: O=C[SiH](S)CCBr
Product: O/C=[Si](/S)CCBr
Reaction energy: 105 ± 2 kJ/mol
Barrier: 244 ± 2 kJ/mol

Reactant: O=C[SiH](S)CCBr
Product: OC1[SH+][Si-]1CCBr
Reaction energy: 174 ± 2 kJ/mol
Barrier: 249 ± 2 kJ/mol

Reactant: C[Si]1(C=S)COC1=S
Product: C=[Si](C)C=S.O=C=S
Reaction energy: -11 ± 2 kJ/mol
Barrier: 177 ± 9 kJ/mol

Reactant: C[Si]1(C=S)COC1=S
Product: C=O.C[Si](=C=S)C=S
Reaction energy: 184 ± 2 kJ/mol
Barrier: 219 ± 9 kJ/mol